Computed reactant, transition state and product (electronic energies, gas phase; ±1.8 kJ/mol)

C/N=C\N(C)P → C=N/C=N/C.P

Reactant (Å):
C -1.581 -0.548 1.312
N -0.242 -0.187 1.738
C 0.664 -0.007 0.870
N 0.567 -0.003 -0.534
C 1.842 -0.291 -1.195
P -0.458 1.089 -1.377
H -2.051 -1.110 2.116
H -2.185 0.343 1.133
H -1.582 -1.152 0.402
H 1.679 0.157 1.232
H 2.620 0.423 -0.912
H 2.175 -1.293 -0.934
H 1.706 -0.243 -2.271
H -1.729 0.559 -1.081
H -0.585 2.112 -0.405

Transition state (Å), 222 kJ/mol above it:
C -1.187 -0.136 1.549
N 0.106 0.006 1.971
C 0.989 -0.216 1.007
N 0.629 -0.458 -0.240
C 1.682 -0.440 -1.234
P -0.909 1.106 -1.046
H -1.936 0.200 2.260
H -1.307 0.610 0.562
H -1.436 -1.064 1.029
H 2.041 -0.104 1.267
H 2.654 -0.157 -0.822
H 1.757 -1.422 -1.698
H 1.425 0.275 -2.022
H -1.465 -0.014 -1.692
H -2.202 1.663 -0.795

Product (Å), at +79 kJ/mol:
C -0.916 -0.782 2.084
N 0.099 -0.017 2.059
C 1.035 -0.248 1.034
N 0.686 -0.428 -0.171
C 1.747 -0.575 -1.148
P -1.284 1.711 -1.443
H -1.687 -0.604 2.825
H -1.606 1.586 -0.077
H -1.041 -1.608 1.383
H 2.074 -0.190 1.361
H 2.749 -0.548 -0.709
H 1.613 -1.520 -1.673
H 1.658 0.224 -1.883
H -1.809 0.449 -1.784
H -2.478 2.401 -1.760

Changing bonds at start, saddle and product (Å; atoms numbered as listed): C1–H8 1.09, 1.24, 3.28; N4–P6 1.72, 2.34, 3.17; P6–H8 3.14, 1.73, 1.41


C#CC(=[NH2+])[BH2-]O → C#CC1([NH3+])[BH2-]O1

Reactant (Å):
B 0.227 -1.307 0.049
C 0.068 0.270 -0.257
N 0.614 0.785 -1.327
O -0.777 -1.848 0.929
C -0.517 1.185 0.660
C -1.052 1.894 1.477
H 1.327 -1.205 0.603
H 0.380 -1.846 -1.040
H 0.709 1.776 -1.474
H 1.019 0.145 -1.994
H -1.430 -2.340 0.438
H -1.527 2.508 2.203

Transition state (Å), 169 kJ/mol above it:
B 0.792 -1.366 0.344
C 0.009 -0.034 0.065
N -0.482 0.041 -1.338
O -0.765 -1.249 0.397
C -0.224 1.133 0.859
C -0.400 2.139 1.502
H 1.303 -1.518 1.406
H 1.203 -1.935 -0.629
H -1.101 0.821 -1.526
H 0.247 -0.035 -2.033
H -0.999 -0.992 -0.870
H -0.543 3.011 2.089

Product (Å), at +96 kJ/mol:
B 0.598 -1.524 0.493
C -0.097 -0.145 0.194
N -0.538 0.017 -1.261
O -0.855 -1.169 0.724
C -0.101 1.148 0.824
C -0.093 2.253 1.308
H 1.297 -1.661 1.451
H 0.806 -2.189 -0.501
H -1.516 0.299 -1.305
H 0.040 0.687 -1.761
H -0.428 -0.910 -1.669
H -0.071 3.211 1.766

Bond lengths, start to saddle to product (Å; atoms in order): O4–H11 0.95, 1.31, 2.45; C2–O4 2.57, 1.48, 1.38; N3–H11 4.13, 1.25, 1.02